Calculated reactions (gas phase, no zero-point energy; relative to the pair in contact; from a machine-learned potential)

From C=CF.CC#[O+]
  CC1=[O+]C(F)C1   Ea = 11.1 ± 0.4 kcal/mol  ([2+2] cycloaddition)
  C=C=[O+]C(C)F   Ea = 25.8 ± 0.4 kcal/mol  (addition)
  C#C.CC(=[OH+])F   Ea = 32.1 ± 0.4 kcal/mol
  CC(=[OH+])/C=C/F   Ea = 32.3 ± 0.4 kcal/mol  (addition)
  C=C/[O+]=C(/C)F   Ea = 32.5 ± 0.4 kcal/mol
  C=C=[O+]CCF   Ea = 41.3 ± 0.4 kcal/mol  (addition)
  FCCC1=[O+]C1   Ea = 42.8 ± 0.4 kcal/mol
From C=CN.[NH4+]
  C=C[NH3+].N   Ea = 0.8 ± 0.3 kcal/mol  (hydrogen transfer between molecules)
  CC=[NH2+].N   Ea = 7.9 ± 0.3 kcal/mol  (hydrogen transfer between molecules)
From C=Cc1ccc(N)cc1.[NH4+]
  C=Cc1ccc([NH3+])cc1.N   Ea = 0.5 ± 0.7 kcal/mol  (hydrogen transfer between molecules)
  CC=C1C=CC(=[NH2+])C=C1.N   Ea = 15.1 ± 0.8 kcal/mol  (hydrogen transfer between molecules)
  C=CC1=C[C@@H]([NH3+])[C@H](N)C=C1   Ea = 51.8 ± 0.7 kcal/mol  (addition)